Isomers, calculated energies in eV (gas phase, electronic energies; best shapes found; ±0.09 eV)

OCS/P=N/O  0.00
[O-]/[NH+]=P/SCO  0.24
O=NPSCO  0.75
OCSN1OP1  0.99